Easiest reactions found, calculated (gas phase, no zero-point energy; products apart; machine-learned potential, ±0.5 kcal/mol)

product, barrier, reaction energy (kcal/mol)

C[SiH2]C(O)=C=CN
C[SiH2]C(=O)/C=C/N	37	-25  ([1,3] hydrogen shift)
C[SiH2]C([O-])=C=C[NH3+]	40	38  ([1,5] hydrogen shift)
C[SiH2]C(=O)/C=C\N	45	-30  ([1,3] hydrogen shift)
C=[SiH2].NCC#CO	70	66
C[SiH2]/C(O)=C\C=N	74	-19  ([1,3] hydrogen shift)
C[SiH]1NC=C=C1O.[H][H]	82	26  (loss of hydrogen)